Calculated reaction path (electronic energies, gas phase; from a machine-learned potential, ±3 kJ/mol)

C=C(C#CCC(=N)OC)CC → C=C=C=C(CC)CC(=N)OC ([1,5] shift of a group)

Reactant (Å):
C 1.448 -2.868 -0.797
C 0.808 -1.746 -1.150
C 0.914 -0.557 -0.355
C 0.962 0.472 0.277
C 1.021 1.690 1.085
C -0.052 1.713 2.141
N 0.242 1.712 3.373
O -1.277 1.743 1.568
C -2.389 1.703 2.449
C -0.041 -1.646 -2.391
C 0.527 -0.658 -3.403
H 1.361 -3.761 -1.401
H 2.060 -2.910 0.091
H 1.980 1.766 1.591
H 0.895 2.562 0.442
H -0.579 1.734 3.971
H -3.270 1.725 1.819
H -2.381 0.785 3.039
H -2.394 2.566 3.115
H -1.046 -1.331 -2.102
H -0.125 -2.639 -2.835
H 0.613 0.335 -2.965
H -0.116 -0.590 -4.279
H 1.519 -0.970 -3.729

Transition state (Å), 347 kJ/mol above it:
C 1.000 -0.914 0.342
C 0.774 -0.399 -0.999
C 1.321 0.865 -1.109
C 1.530 1.667 -0.174
C 1.286 1.635 1.219
C 0.257 0.178 1.409
N 0.370 -0.175 2.668
O -0.980 0.450 0.817
C -2.000 0.908 1.683
C -0.293 -0.911 -1.910
C 0.194 -1.035 -3.352
H 0.504 -1.858 0.549
H 2.028 -0.926 0.682
H 2.147 1.335 1.806
H 0.753 2.464 1.677
H -0.531 -0.259 3.130
H -2.797 1.273 1.043
H -2.395 0.099 2.303
H -1.651 1.716 2.329
H -1.134 -0.213 -1.867
H -0.650 -1.873 -1.545
H 0.558 -0.075 -3.715
H -0.616 -1.362 -4.002
H 1.008 -1.756 -3.429

Product (Å), at +40 kJ/mol:
C 0.766 -0.952 0.276
C 0.567 0.305 -0.545
C 1.219 1.412 -0.225
C 1.846 2.469 0.082
C 2.507 3.564 0.411
C -0.256 -1.074 1.372
N 0.074 -1.009 2.594
O -1.499 -1.248 0.852
C -2.566 -1.361 1.781
C -0.359 0.251 -1.732
C 0.270 -0.491 -2.912
H 0.679 -1.827 -0.371
H 1.743 -0.951 0.747
H 3.188 3.568 1.251
H 2.381 4.480 -0.148
H -0.721 -1.099 3.220
H -3.463 -1.502 1.188
H -2.423 -2.221 2.436
H -2.662 -0.455 2.378
H -0.615 1.265 -2.032
H -1.279 -0.252 -1.432
H 1.166 0.022 -3.253
H -0.431 -0.551 -3.743
H 0.549 -1.509 -2.640

Bond lengths, start to saddle to product (Å; atoms in order): C5–C6 1.51, 1.79, 5.48; C1–C6 5.65, 1.70, 1.50


CN/C(N)=C(\C)C(C)C → C[N-]/C([NH3+])=C(\C)C(C)C ([1,3] hydrogen shift)

Reactant (Å):
C 1.096 2.573 -0.988
N 1.715 1.458 -0.285
C 0.846 0.505 0.282
N 0.962 0.453 1.686
C 0.075 -0.304 -0.469
C 0.283 -0.375 -1.956
C -0.992 -1.233 0.081
C -0.403 -2.485 0.736
C -2.023 -0.560 0.987
H 0.654 2.232 -1.922
H 1.864 3.306 -1.231
H 0.312 3.067 -0.405
H 2.383 1.767 0.404
H 0.771 1.340 2.131
H 0.409 -0.272 2.111
H 0.268 -1.417 -2.283
H 1.239 0.059 -2.244
H -0.509 0.141 -2.509
H -1.548 -1.578 -0.794
H 0.150 -2.246 1.645
H -1.192 -3.189 1.005
H 0.288 -2.988 0.060
H -2.434 0.329 0.509
H -2.843 -1.247 1.198
H -1.605 -0.254 1.946

Transition state (Å), 218 kJ/mol above it:
C 1.809 2.195 -1.350
N 1.962 1.223 -0.299
C 1.008 0.312 0.023
N 1.580 -0.065 1.356
C -0.112 -0.243 -0.500
C -0.534 0.085 -1.910
C -1.116 -1.108 0.240
C -0.592 -2.066 1.309
C -2.247 -0.257 0.827
H 2.034 1.800 -2.346
H 2.502 3.013 -1.164
H 0.795 2.611 -1.378
H 2.380 0.738 0.977
H 1.016 0.236 2.140
H 1.825 -1.042 1.456
H -0.773 -0.836 -2.449
H 0.245 0.594 -2.468
H -1.431 0.711 -1.944
H -1.565 -1.743 -0.530
H -0.315 -1.552 2.231
H -1.377 -2.773 1.579
H 0.264 -2.641 0.953
H -2.682 0.394 0.070
H -3.044 -0.881 1.239
H -1.864 0.378 1.629

Product (Å), at +190 kJ/mol:
C 1.667 2.201 -1.528
N 1.860 1.432 -0.321
C 0.967 0.514 -0.014
N 1.315 0.157 1.439
C -0.082 -0.196 -0.535
C -0.400 -0.152 -2.008
C -1.085 -0.991 0.289
C -0.546 -2.202 1.067
C -1.969 -0.129 1.198
H 2.020 1.687 -2.430
H 2.240 3.124 -1.447
H 0.615 2.467 -1.692
H 2.112 0.782 1.586
H 0.560 0.374 2.081
H 1.575 -0.818 1.545
H -0.477 -1.168 -2.406
H 0.364 0.359 -2.585
H -1.357 0.338 -2.216
H -1.761 -1.419 -0.456
H -0.066 -1.925 2.010
H -1.362 -2.872 1.341
H 0.169 -2.765 0.467
H -2.433 0.675 0.630
H -2.756 -0.723 1.667
H -1.403 0.338 2.010

Changing bonds at start, saddle and product (Å; atoms numbered as listed): N2–H13 1.01, 1.43, 2.03; N4–H13 2.32, 1.19, 1.02


CCC1(F)CN(N)CNS1 → C/C=C1/CN(N)CNS1.F (loss of hydrogen fluoride)

Reactant (Å):
C 2.565 0.057 1.681
C 1.765 -0.696 0.626
C 0.477 0.003 0.241
F 0.830 1.224 -0.373
C -0.355 -0.768 -0.772
N -1.536 -0.075 -1.291
N -1.296 0.757 -2.419
C -2.236 0.743 -0.290
N -2.119 0.178 1.034
S -0.559 0.351 1.689
H 2.014 0.126 2.618
H 2.795 1.065 1.345
H 3.501 -0.458 1.886
H 2.357 -0.811 -0.285
H 1.509 -1.694 0.983
H 0.273 -1.021 -1.627
H -0.661 -1.707 -0.305
H -1.225 0.167 -3.236
H -0.424 1.268 -2.307
H -1.819 1.753 -0.249
H -3.284 0.803 -0.581
H -2.410 -0.792 1.046

Transition state (Å), 189 kJ/mol above it:
C 2.454 -0.080 1.842
C 1.741 -0.479 0.566
C 0.302 -0.370 0.529
F 0.957 1.257 -1.156
C -0.512 -1.002 -0.556
N -1.584 -0.197 -1.187
N -1.215 0.355 -2.447
C -2.003 0.946 -0.381
N -2.065 0.617 1.036
S -0.529 0.472 1.701
H 2.200 -0.732 2.679
H 2.208 0.945 2.118
H 3.530 -0.127 1.693
H 1.834 0.318 -0.274
H 2.067 -1.425 0.135
H 0.161 -1.340 -1.340
H -0.969 -1.886 -0.093
H -1.218 -0.392 -3.125
H -0.278 0.770 -2.343
H -1.297 1.775 -0.492
H -2.990 1.250 -0.717
H -2.636 -0.199 1.230

Product (Å), at +32 kJ/mol:
C 2.471 -0.067 1.727
C 1.585 -0.650 0.669
C 0.250 -0.500 0.624
F 1.541 1.714 -1.154
C -0.649 -1.159 -0.389
N -1.535 -0.267 -1.160
N -0.991 0.230 -2.373
C -2.000 0.901 -0.397
N -2.133 0.609 1.013
S -0.637 0.462 1.803
H 2.652 -0.791 2.522
H 2.018 0.815 2.183
H 3.438 0.220 1.317
H 1.447 1.037 -0.520
H 2.040 -1.294 -0.077
H -0.052 -1.722 -1.104
H -1.280 -1.876 0.143
H -0.979 -0.521 -3.047
H -0.047 0.592 -2.248
H -1.296 1.733 -0.487
H -2.960 1.208 -0.806
H -2.718 -0.199 1.180

Changing bonds at start, saddle and product (Å; atoms numbered as listed): C2–H14 1.09, 1.16, 2.07; C3–F4 1.41, 2.43, 3.12; F4–H14 2.54, 1.56, 0.93